[3,3] sigmatropic shift, calculated barrier and reaction energy (gas phase, no zero-point energy; from a machine-learned potential)

(barrier, reaction energy; kcal/mol)
- C=C1C([SiH3])N1N(/C=C/O)CC → CC/N=C/[C@H](O)CC1=N[C@@H]1[SiH3]: 23.5 ± 0.8, -34.9 ± 0.8
- CC(=C=C=O)SC#CC(=N)N → CC#CC(=O)C(=C=S)C(=N)N: 25.3 ± 0.8, -17.3 ± 0.8
- C=NCC(F)(CCCO)N=C → C=NCC/N=C(\F)CCCO: 30.5 ± 0.8, -4.5 ± 0.8
- C=C1OC2=C=C[C@H]1C[C@@H]2C → C[C@@H]1C#C[C@@H]2CC(=O)[C@@H]2C1: 31.7 ± 0.4, -16.5 ± 0.4
- C=CC(S)CN=N → C=NNC/C=C/S: 35.6 ± 0.5, 0.7 ± 0.5
- C=CNC1CCC1=C → N=CCCC1=CCC1: 37.8 ± 0.6, -4.2 ± 0.6
- C=COC(C#N)N=C → C=NC=C=NCC=O: 41.4 ± 0.6, 10.9 ± 0.6
- N/N=C1/CSC=CC(=S)O1 → NN1C(=O)CSC1C=C=S: 42.5 ± 0.7, -6.4 ± 0.7
- COC(C=O)OC(C)=S → CO/C=C/OSC(C)=O: 43.8 ± 0.6, 18.3 ± 0.6
- C=C(C)[C@H](C)[C@H](C)C(=C)C → C/C=C(\C)CC/C(C)=C/C: 44.4 ± 0.5, -1.9 ± 0.4
- C=CC1CC(=O)C(=O)C1(C)C → CC(C)=C1OCC=CCC1=O: 48.7 ± 0.4, 12.3 ± 0.4
- C=CC(C)(C)C(=O)C=O → CC(C)=CCOC=C=O: 53.6 ± 0.4, 27.4 ± 0.4